[R]N(C(=O)O)C(F)F (loss of carbon dioxide): computed barriers for 6 substituents R (gas phase, electronic energies; products apart; lowest routes found; machine-learned potential, ±0.7 kcal/mol)

R = 2-furyl: O=C(O)N(c1ccco1)C(F)F → FC(F)Nc1ccco1.O=C=O

| R | barrier (kcal/mol) | reaction energy (kcal/mol) |
|---|---|---|
| chloromethyl | 48 | -2 |
| H | 49 | -1 |
| dimethylphosphino | 45 | -4 |
| 2-oxopropyl | 46 | -1 |
| methoxymethyl | 51 | -1 |
| 2-furyl | 45 | -7 |